Calculated reactions (gas phase, electronic energies; relative to separate molecules; closed-shell steps only)

reaction, barrier (kcal/mol)
C1=CCPC1.C=NCN(N)S -> NN(S)/C=N/CC1CCPC1 | 29.2 ± 0.8
C1=CCPC1.C=NCN(N)S -> C=NCN(S)NC1CCPC1 | 53.2 ± 0.8
C1=CCPC1.C=NCN(N)S -> C=N[C@@H]1CPC[C@@H]1CN(N)S | 67.8 ± 0.8
CC1C=C=CN(C#CCl)O1 -> C#C/C=N/C#CCl.CC=O | 4.4 ± 0.7
CC1C=C=CN(C#CCl)O1 -> C#C/C=N\C#CCl.CC=O | 8.0 ± 0.7
C#CC(F)(CC)ON -> C#C/C(=C\C)ON.F | 50.2 ± 0.6
C#CC(F)(CC)ON -> C#C/C(=C/C)ON.F | 50.2 ± 0.6
C#CC(F)(CC)ON -> C=C=C(F)CC.N=O | 51.9 ± 0.6
C#CC(F)(CC)ON -> CCC(=C=CF)ON | 57.6 ± 0.6
C#CC(F)(CC)ON -> CCC1(F)C=CNO1 | 77.5 ± 2.1
N=C=CN1C=CN1CN -> N=C=C/N=C/C=N/CN | 14.8 ± 0.6